Easiest reactions found, calculated (gas phase, electronic energies; reactants and products apart; closed-shell steps only; machine-learned potential)

C=CC(=C)F.O=C=C1CNS1

| product | barrier (kcal/mol) | reaction energy (kcal/mol) | kind |
|---|---|---|---|
| C=C(F)C1CC([O-])=C2CN[S+]21 | 13.8 ± 0.8 | -8.1 ± 0.8 | [3+2] cycloaddition |
| C=CC1(F)CC([O-])=C2CN[S+]21 | 15.5 ± 0.8 | -5.7 ± 0.8 | [3+2] cycloaddition |
| O=C1CC=C(F)CC12CNS2 | 20.8 ± 2.2 | -57.8 ± 0.8 | [4+2] cycloaddition |
| C=C(F)C(C)C(=O)C1=CNS1 | 28.6 ± 0.8 | -43.3 ± 0.8 | addition |

CC=C=C(Cl)N(C)S

| product | barrier (kcal/mol) | reaction energy (kcal/mol) | kind |
|---|---|---|---|
| C/C=C/C(Cl)=[N+](/C)[S-] | 16.6 ± 0.6 | -21.6 ± 0.6 | [1,4] hydrogen shift |
| CC#C/C(Cl)=N/C.S | 47.3 ± 2.1 | -2.2 ± 0.6 | loss of hydrogen sulfide |
| C=[N+]([S-])C(Cl)=C=CC.[H][H] | 56.3 ± 0.6 | 40.3 ± 0.6 | loss of hydrogen |

C=CC[C@@H]1O[C@@H]1C#N

| product | barrier (kcal/mol) | reaction energy (kcal/mol) | kind |
|---|---|---|---|
| C=CCC(=O)CC#N | 56.5 ± 2.1 | -27.6 ± 0.6 |  |
| C=C/C=C/OC=C=N | 60.7 ± 0.6 | 23.0 ± 0.6 |  |
| C=C/C=C\OC=C=N | 61.6 ± 0.6 | 23.5 ± 0.6 |  |
| C=C/C=C\C(O)C#N | 66.2 ± 0.6 | -11.2 ± 0.6 |  |
| C=CCCC(=O)C#N | 67.8 ± 2.1 | -20.8 ± 0.6 |  |

CC(C)(C)C(S)(S)Cl

| product | barrier (kcal/mol) | reaction energy (kcal/mol) | kind |
|---|---|---|---|
| CC(C)(C)C(=S)S.Cl | 31.3 ± 0.6 | 3.7 ± 0.6 | loss of hydrogen chloride |
| CC(C)(C)C(=S)Cl.S | 43.3 ± 0.6 | 10.3 ± 0.6 | loss of hydrogen sulfide |
| CC(C)C.S=C(S)Cl | 76.7 ± 0.6 | 13.3 ± 0.6 |  |
| CC(C)(S)C(C)(S)Cl | 90.2 ± 0.6 | -4.2 ± 0.6 |  |

C#CC(O)(CC)C(C)C

| product | barrier (kcal/mol) | reaction energy (kcal/mol) | kind |
|---|---|---|---|
| C=C.C=C=C(O)C(C)C | 58.3 ± 0.4 | 24.4 ± 0.4 | loss of ethylene |
| C#C/C(=C\C)C(C)C.O | 68.1 ± 0.4 | 8.0 ± 0.4 | loss of water |
| C#CC(CC)=C(C)C.O | 70.7 ± 0.4 | 7.9 ± 0.4 | loss of water |
| C#C.CCC(=O)C(C)C | 75.9 ± 0.4 | 11.5 ± 0.4 | loss of acetylene |
| C=C1OC1(CC)C(C)C | 79.2 ± 0.4 | 0.2 ± 0.4 |  |
| C#C.CCC(O)=C(C)C | 84.0 ± 0.4 | 23.0 ± 0.4 | loss of acetylene |
| C#CC(=O)CC.CCC | 89.1 ± 0.4 | 12.4 ± 0.4 |  |

CN(C)OC=S.O=C(S)C1CN1

| product | barrier (kcal/mol) | reaction energy (kcal/mol) | kind |
|---|---|---|---|
| CN(C)O[C@@H](S)N1C[C@@H]1C(=O)S | 30.7 ± 0.8 | -10.0 ± 0.8 | addition |